Calculated barriers (gas phase, electronic energies; relative to the pair in contact; closed-shell steps only; machine-learned potential)

C=CC(=O)OC.C[O-]
→ COC/C=C(\[O-])OC: barrier 17 ± 1 kJ/mol  (addition)
→ C=C=C([O-])OC.CO: barrier 19 ± 1 kJ/mol  (hydrogen transfer between molecules)
→ CO.[CH-]=CC(=O)OC: barrier 19 ± 1 kJ/mol  (hydrogen transfer between molecules)
→ C=CC([O-])(OC)OC: barrier 28 ± 1 kJ/mol  (addition)

C=C(C)/C=C/C(=O)OC.C[O-]
→ C=C([CH2-])/C=C/C(=O)OC.CO: barrier 32 ± 2 kJ/mol  (hydrogen transfer between molecules)
→ C=C(C)/C=C/C(=O)[O-].COC: barrier 56 ± 2 kJ/mol  (substitution at carbon)
→ C=C(C)/C=C/C(=O)O[CH2-].CO: barrier 57 ± 2 kJ/mol  (hydrogen transfer between molecules)

C=[O+]C.CC#C/C=C/C(=O)OC
→ C=O.CC#C/C=C/C(OC)=[O+]/C: barrier 34 ± 2 kJ/mol  (substitution at carbon)
→ C=O.CC#C/C=C/C(=O)[O+](C)C: barrier 92 ± 2 kJ/mol  (substitution at carbon)

COC(=O)/C=C/C(C)(C)C.O=[N+]=O
→ C.C=C(C)/C=C/C(O[N+](=O)[O-])=[O+]/C: barrier 373 ± 9 kJ/mol